Loss of water, calculated reaction energy (electronic energies, gas phase; products apart; closed-shell steps only; ±0.6 kcal/mol)

reaction energy in kcal/mol
C=C/C(=C/O)C(C)O → C=C/C(C=O)=C/C.O: +5.5
COCN(O)CC(=O)O → CO/C=N/CC(=O)O.O: -34.3
NCC[C@]1(O)C[C@H](N)C1 → NCCC1=CC(N)C1.O: +17.6
N[C@@H](CCl)[C@@H](O)CO → C=C(O)C(N)CCl.O: +10.3